Calculated reactions, lowest barriers found (gas phase, no zero-point energy; products apart)

Reactant: C#CCC(N)(O)C[SiH3]
Product: C#CCC(=O)C[SiH3].N
Barrier: 172 ± 2 kJ/mol
Reaction energy: 37 ± 2 kJ/mol

Reactant: C#CCC(N)(O)C[SiH3]
Product: C=C1CC(N)(O)C[SiH2]1
Barrier: 220 ± 2 kJ/mol
Reaction energy: -136 ± 2 kJ/mol

Reactant: C#CCC(N)(O)C[SiH3]
Product: C=C=C.N=C(O)C[SiH3]
Barrier: 220 ± 2 kJ/mol
Reaction energy: 44 ± 2 kJ/mol

Reactant: C#CCC(N)(O)C[SiH3]
Product: C#CCC(=N)C[SiH3].O
Barrier: 231 ± 2 kJ/mol
Reaction energy: 59 ± 2 kJ/mol

Reactant: C#CCC(N)(O)C[SiH3]
Product: C#C/C=C(/N)C[SiH3].O
Barrier: 237 ± 3 kJ/mol
Reaction energy: 44 ± 2 kJ/mol

---

Reactant: CC(N)(O)c1cccs1
Product: CC(=O)c1cccs1.N
Barrier: 164 ± 3 kJ/mol
Reaction energy: 13 ± 3 kJ/mol

Reactant: CC(N)(O)c1cccs1
Product: CC(=N)c1cccs1.O
Barrier: 219 ± 3 kJ/mol
Reaction energy: 32 ± 3 kJ/mol

Reactant: CC(N)(O)c1cccs1
Product: C=C(N)c1cccs1.O
Barrier: 241 ± 3 kJ/mol
Reaction energy: 52 ± 3 kJ/mol

Reactant: CC(N)(O)c1cccs1
Product: CC(N)=O.c1ccsc1
Barrier: 264 ± 3 kJ/mol
Reaction energy: -8 ± 3 kJ/mol

Reactant: CC(N)(O)c1cccs1
Product: CC(=N)O.c1ccsc1
Barrier: 311 ± 3 kJ/mol
Reaction energy: 37 ± 3 kJ/mol

Reactant: CC(N)(O)c1cccs1
Product: C.NC(=O)c1cccs1
Barrier: 331 ± 3 kJ/mol
Reaction energy: -26 ± 3 kJ/mol

Reactant: CC(N)(O)c1cccs1
Product: N[C@]1(O)C[C@]12C=CCS2
Barrier: 365 ± 3 kJ/mol
Reaction energy: 124 ± 3 kJ/mol

---

Reactant: CS(=O)(=O)C(N)(O)CCF
Product: CS(=O)O.NC(=O)CCF
Barrier: 65 ± 3 kJ/mol
Reaction energy: 5 ± 3 kJ/mol

Reactant: CS(=O)(=O)C(N)(O)CCF
Product: CS(=O)(=O)C(=O)CCF.N
Barrier: 139 ± 3 kJ/mol
Reaction energy: 55 ± 3 kJ/mol

Reactant: CS(=O)(=O)C(N)(O)CCF
Product: C=S(=O)(O)C(N)(O)CCF
Barrier: 259 ± 3 kJ/mol
Reaction energy: 184 ± 3 kJ/mol

Reactant: CS(=O)(=O)C(N)(O)CCF
Product: CS(=O)(=O)C(=N)CCF.O
Barrier: 261 ± 3 kJ/mol
Reaction energy: 61 ± 3 kJ/mol

---

Reactant: C=C(C)C(N)(O)CCC(C)=O
Product: C=C(C)C(=O)CCC(C)=O.N
Barrier: 174 ± 3 kJ/mol
Reaction energy: 22 ± 3 kJ/mol

Reactant: C=C(C)C(N)(O)CCC(C)=O
Product: C=C(C)C(=N)CCC(C)=O.O
Barrier: 187 ± 3 kJ/mol
Reaction energy: 36 ± 3 kJ/mol

Reactant: C=C(C)C(N)(O)CCC(C)=O
Product: C=C(C)/C(N)=C/CC(C)=O.O
Barrier: 239 ± 3 kJ/mol
Reaction energy: 44 ± 3 kJ/mol

Reactant: C=C(C)C(N)(O)CCC(C)=O
Product: CC(=O)CCC1(O)NC1(C)C
Barrier: 310 ± 3 kJ/mol
Reaction energy: 36 ± 3 kJ/mol

Reactant: C=C(C)C(N)(O)CCC(C)=O
Product: C.C=C(C)C(N)(O)CC=C=O
Barrier: 387 ± 3 kJ/mol
Reaction energy: 115 ± 3 kJ/mol

Reactant: C=C(C)C(N)(O)CCC(C)=O
Product: C=CC.CC(=O)CCC(=N)O
Barrier: 396 ± 3 kJ/mol
Reaction energy: 48 ± 3 kJ/mol

Reactant: C=C(C)C(N)(O)CCC(C)=O
Product: C=C(C)C(N)(O)CC.C=C=O
Barrier: 402 ± 3 kJ/mol
Reaction energy: 127 ± 3 kJ/mol

---

Reactant: N[C@](O)(C[C@@H]1CO1)c1ccc(F)cc1
Product: N.O=C(CC1CO1)c1ccc(F)cc1
Barrier: 173 ± 4 kJ/mol
Reaction energy: 33 ± 4 kJ/mol

Reactant: N[C@](O)(C[C@@H]1CO1)c1ccc(F)cc1
Product: N=C(CC1CO1)c1ccc(F)cc1.O
Barrier: 246 ± 4 kJ/mol
Reaction energy: 56 ± 4 kJ/mol

Reactant: N[C@](O)(C[C@@H]1CO1)c1ccc(F)cc1
Product: [CH2-]/[O+]=C\CC(N)(O)c1ccc(F)cc1
Barrier: 272 ± 9 kJ/mol
Reaction energy: 202 ± 4 kJ/mol

Reactant: N[C@](O)(C[C@@H]1CO1)c1ccc(F)cc1
Product: Fc1ccccc1.NC(=O)CC1CO1
Barrier: 310 ± 4 kJ/mol
Reaction energy: -2 ± 4 kJ/mol

---

Reactant: C=CCCC(N)(O)[Si](C)(C)C
Product: C=CCCC(=O)[Si](C)(C)C.N
Barrier: 167 ± 3 kJ/mol
Reaction energy: 30 ± 3 kJ/mol

Reactant: C=CCCC(N)(O)[Si](C)(C)C
Product: C[Si](C)(C)C1(N)CCCCO1
Barrier: 287 ± 3 kJ/mol
Reaction energy: -58 ± 3 kJ/mol

Reactant: C=CCCC(N)(O)[Si](C)(C)C
Product: C=CCC.C[Si](C)(C)C(N)=O
Barrier: 305 ± 3 kJ/mol
Reaction energy: -18 ± 3 kJ/mol

Reactant: C=CCCC(N)(O)[Si](C)(C)C
Product: C=CCC.C[Si](C)(C)C(=N)O
Barrier: 394 ± 3 kJ/mol
Reaction energy: 24 ± 3 kJ/mol

---

Reactant: CN(C)C(N)(O)CC#N
Product: CNC.N#CCC(N)=O
Barrier: 143 ± 3 kJ/mol
Reaction energy: 1 ± 3 kJ/mol

Reactant: CN(C)C(N)(O)CC#N
Product: CN(C)C(=N)CC#N.O
Barrier: 172 ± 3 kJ/mol
Reaction energy: 35 ± 3 kJ/mol

Reactant: CN(C)C(N)(O)CC#N
Product: CN(C)C(=O)CC#N.N
Barrier: 174 ± 3 kJ/mol
Reaction energy: -15 ± 3 kJ/mol

Reactant: CN(C)C(N)(O)CC#N
Product: C=C=N.CN(C)C(=N)O
Barrier: 178 ± 3 kJ/mol
Reaction energy: 134 ± 3 kJ/mol

Reactant: CN(C)C(N)(O)CC#N
Product: CNC.N#CCC(=N)O
Barrier: 201 ± 3 kJ/mol
Reaction energy: 52 ± 3 kJ/mol

---

Reactant: NCCC(N)(O)c1ccco1
Product: N.NCCC(=O)c1ccco1
Barrier: 177 ± 3 kJ/mol
Reaction energy: 35 ± 3 kJ/mol

Reactant: NCCC(N)(O)c1ccco1
Product: N=C(CCN)c1ccco1.O
Barrier: 227 ± 3 kJ/mol
Reaction energy: 47 ± 3 kJ/mol

Reactant: NCCC(N)(O)c1ccco1
Product: NCCC(N)=O.c1ccoc1
Barrier: 297 ± 3 kJ/mol
Reaction energy: 2 ± 3 kJ/mol

Reactant: NCCC(N)(O)c1ccco1
Product: CCN.NC(=O)c1ccco1
Barrier: 335 ± 3 kJ/mol
Reaction energy: -4 ± 3 kJ/mol